Loss of methane: 12 computed examples (gas phase, no zero-point energy; products apart, ions in contact; closed-shell steps only)

reaction energy, barrier in kJ/mol
COCC/C(=C(\C)O)C(C)C>>C.COCCC(=C=O)C(C)C  +56 ± 2  375 ± 2
C=CB(CC)C(C)N>>C.C=CB(C=N)CC  +67 ± 2  285 ± 9
CC[C@@H](C)[C@@H](C)[SiH2]C>>C.CC/C=C(\C)[SiH2]C  +68 ± 2  383 ± 9
CC[C+]1CCCC1>>C.[CH2+]C1=CCCC1  +96 ± 1  333 ± 1
CCN/C=C(\O)C(C)C>>C.C=N/C=C(\O)C(C)C  +52 ± 3  373 ± 9
CC[Si@@H](C)[C@](C)(O)C(C)C>>C.C=C[C@@](C)(O)[Si@H](C)CC  +83 ± 3  391 ± 9
CNC(C)CC(C)=O>>C.CC1CC(=O)N1C  +22 ± 2  359 ± 2
CO/C(O)=C1\CC(C)N1C>>C.COC(=O)C1=NC(C)C1  -69 ± 3  252 ± 3
CC(=N)C(C)CO>>C.CC(C#N)CO  +26 ± 2  418 ± 2
CC(C)C(C)(O)/C(F)=C/CN>>C.CC(C)C(=O)/C(F)=C/CN  +29 ± 3  365 ± 3
CCC[Si](C)(C)CC>>C.CC[Si]1(C)CCC1  +103 ± 2  391 ± 2
COCC/C(=C(\C)O)C(C)C>>C.C/C=C(/CCOC)C(C)=O  +29 ± 2  263 ± 2